[R]C=CC=C with ammonia (addition): calculated barriers for 6 substituents R (electronic energies, gas phase; relative to separate molecules; closed-shell steps only; lowest routes found; ±2 kJ/mol)

R = isopropyl: C=C/C=C/C(C)C.N → CC(C)/C=C/CCN

barrier, kJ/mol
C=CC=C.N → C=CCCN: 221
C=C/C=C/CC(C)=O.N → CC(=O)C/C=C/CCN: 228
C#CC/C=C/C=C.N → C#CC/C=C/CCN: 234
C=C/C=C/C(C)C.N → CC(C)/C=C/CCN: 239
C=C/C=C/CCO.N → NCC/C=C/CCO: 242
C=C/C=C/OC.N → CO/C=C/CCN: 256